Isomers by computed energy, kcal/mol (gas phase, no zero-point energy; best shapes found; machine-learned potential)

isomer,energy
O=C=CC(=S)C=S,0.0
O=C=C=CC(=S)S,17.5 ± 0.5
O=C=C=C(S)C=S,22.7 ± 0.5
O=C=C=C1SC1S,28.2 ± 0.5
O=C=C1C(=S)C1S,31.0 ± 0.5
O=C1C#CC(S)S1,56.7 ± 0.5

isomer,energy
C/C(=N\Cl)C(O)OO,0.0
CC(C=O)(NCl)OO,5.2 ± 0.6
C[C@]1(NCl)OO[C@H]1O,11.2 ± 0.6

isomer,energy
CS[C@H]1CC[C@H](NC(C)=O)C1,0.0
CSC(C)CC/C=N/C(C)=O,20.1 ± 0.8
CCC(C/C=N/C(C)=O)SC,20.4 ± 0.8
CSC(C)CC/C=N\C(C)=O,20.7 ± 0.8
CSC(CCC=N)CC(C)=O,25.1 ± 0.8

isomer,energy
CS(=O)(=O)[C@H]1CC[C@H](Cl)C1,0.0
C=S(=O)(O)C1CCC(Cl)C1,47.2 ± 0.7
CS(=O)(O)=C1CCC(Cl)C1,48.9 ± 0.7
C=C(Cl)CCC=S(C)(=O)O,64.5 ± 0.7

isomer,energy
CN[C@H](C)[C@H](CBN)NC,0.0
CN[C@H]([C@@H](C)NC)[C@H]1[BH2-][NH2+]1,37.3 ± 0.7
[BH3-]/[NH+]=C/[C@H](NC)[C@@H](C)NC,42.4 ± 0.7

isomer,energy
CC1NCCO/C1=C\Br,0.0
CC(/C=C/Br)=N\CCO,2.2 ± 0.6
CC(=C=CBr)NCCO,18.9 ± 0.6

isomer,energy
C=Cc1cc(CN)co1,0.0
CC#C/C=C(\C=O)CN,25.9 ± 0.7
C=C=C1C=C(CN)CO1,32.0 ± 0.7
C=C=C=CC(C=O)CN,42.3 ± 0.7

isomer,energy
C=C[C@H]1CC[C@](C)(F)[C@@H]1Br,0.0
C=CC(CC)/C(Br)=C(/C)F,19.7 ± 0.7
CCC1(/C(Br)=C(/C)F)CC1,23.6 ± 0.7
C=C(F)[C@]1(Br)[C@H](C)[C@H]1CC,24.9 ± 0.7
C=C(F)[C@@]1(Br)[C@@H](C)[C@H]1CC,27.0 ± 0.7

isomer,energy
CO/C(=P\C)C(C)C,0.0
CCC/C(OC)=P/C,0.1 ± 0.6
CO[C@]1(PC)C[C@@H]1C,8.5 ± 0.6

isomer,energy
S=C1CCCO1,0.0
SC1=CCCO1,14.3 ± 0.4
OC/C=C/C=S,21.9 ± 0.4
OCCC=C=S,26.7 ± 0.4
OCCC#CS,39.2 ± 0.4
[OH+]=CC/C=C/[S-],70.0 ± 2.0